Isomers, calculated energies in kcal/mol (electronic energies, gas phase; best shapes found; ±0.6 kcal/mol)

O=NC1CCCN1CS  0.0
[O-][N+]1=CCCCN1CS  5.6
O=NC1CCC[NH+]1C[S-]  20.7